Reactions found by calculation (gas phase, no zero-point energy; products apart; ±0.4 kcal/mol)

NB1[CH2:1][CH:2]1N → N[B-](=[CH2:1])[CH:2]=[NH2+] (ring opening): broken C1–C2; Ea = 14.2 kcal/mol; energy change 7.0 kcal/mol

N[B:1]1[CH2:2][CH:3]1N → N[BH:1][C:3](N)=[CH2:2] (rearrangement): broken B1–C2, C3–H4; formed B1–H4; Ea = 35.8 kcal/mol; energy change -23.3 kcal/mol

N[B:1]1C[CH:2]1[NH2:3] → N[BH:1]C[CH:2]=[NH:3] (rearrangement): broken B1–C2, N3–H4; formed B1–H4; Ea = 50.6 kcal/mol; energy change -21.5 kcal/mol

NB1[CH2:1][CH:2]1[NH2:3] → NB1[CH:1]=[CH:2]1.[NH3:3] (loss of ammonia): broken C1–H4, C2–N3; formed N3–H4; Ea = 55.4 kcal/mol; energy change 8.6 kcal/mol

N[CH:3]1C[B:2]1[NH2:1] → N[CH2:3]C[B:2]=[NH:1] (rearrangement): broken N1–H4, B2–C3; formed C3–H4; Ea = 62.1 kcal/mol; energy change -13.8 kcal/mol

NC1[B:2]([NH2:1])[CH2:3]1 → NC([B:2]=[NH:1])[CH3:3] (rearrangement): broken N1–H4, B2–C3; formed C3–H4; Ea = 62.6 kcal/mol; energy change -10.6 kcal/mol